[1,5] shift of a group, calculated (gas phase, no zero-point energy; closed-shell steps only)

(reaction energy, barrier; kJ/mol)
O=C(F)C1=NC=C2CC2C1>>C=C1C=N[C@@]2(C(=O)F)C[C@@H]12  -104 ± 3  82 ± 3
C=C/C=C(/OC)C(C)CBr>>CC/C=C\C(=C/CBr)OC  13 ± 3  337 ± 3
C=C1C(=S)C(C)(Cl)N=C1C>>CC(/N=C(\C)Cl)=C1\CC1=S  185 ± 3  286 ± 9
CC1=CN=CCC1(O)Br>>CC1=C(O)CC(Br)N=C1  -12 ± 3  62 ± 3
C/C(C=S)=C/NO>>C/C(C=N)=C/SO  -107 ± 2  205 ± 3
C=C/C=C(/C)OC(=C)S>>C=C(S)C/C=C\C(C)=O  -70 ± 3  174 ± 3